[R]c1cc(=O)cco1 (retro-[4+2] cycloaddition): calculated barriers against R (electronic energies, gas phase; products apart; closed-shell steps only; lowest routes found; from a machine-learned potential)

R = bromo: O=c1ccoc(Br)c1 → C#C.O=C=CC(=O)Br

R,barrier / kcal/mol,reaction energy / kcal/mol
fluoro,67.5 ± 0.6,42.6 ± 0.6
trifluoromethoxy,68.2 ± 0.8,42.7 ± 0.8
methoxy,69.5 ± 0.4,42.7 ± 0.5
bromo,70.3 ± 0.6,45.4 ± 0.6
chloro,70.9 ± 0.6,46.1 ± 0.6
dimethylamino,72.3 ± 0.7,47.6 ± 0.7
amino,72.4 ± 0.6,47.6 ± 0.6
methylsulfinyl,72.6 ± 0.7,50.3 ± 0.7
acetoxy,72.7 ± 0.4,49.4 ± 0.5
methylthio,72.8 ± 0.6,48.2 ± 0.7
carbamoyl,76.4 ± 0.7,50.1 ± 0.7
hydroxymethyl,77.1 ± 0.4,53.3 ± 0.4
trifluoromethyl,78.0 ± 0.8,56.9 ± 0.8
acetyl,78.1 ± 0.4,53.2 ± 0.4
cyano,78.3 ± 0.6,57.2 ± 0.6
difluoromethyl,78.3 ± 0.7,56.1 ± 0.7
cyanomethyl,78.5 ± 0.7,54.7 ± 0.7
2-thienyl,78.6 ± 0.8,55.5 ± 0.8
carboxy,79.1 ± 0.4,59.3 ± 0.4
methoxycarbonyl,79.2 ± 0.4,55.2 ± 0.4
oxiranyl,79.3 ± 0.4,53.6 ± 0.4
4-chlorophenyl,79.5 ± 1.0,56.4 ± 1.0
chloromethyl,79.6 ± 0.6,56.0 ± 0.6
isopropyl,80.1 ± 0.4,57.1 ± 0.4
cyclobutyl,80.2 ± 0.4,57.1 ± 0.5
dimethylphosphino,80.3 ± 0.7,57.2 ± 0.7
ethyl,80.4 ± 0.4,56.8 ± 0.4
propynyl,80.4 ± 0.4,57.0 ± 0.4
fluoromethyl,80.5 ± 0.6,54.3 ± 0.6
methyl,80.5 ± 0.3,57.3 ± 0.3
tert-butyl,80.6 ± 0.5,57.3 ± 0.5
aminomethyl,80.7 ± 0.6,55.7 ± 0.6
H,80.7 ± 0.3,58.0 ± 0.3
2-hydroxyethyl,81.5 ± 0.4,57.7 ± 0.4
allyl,82.1 ± 0.4,57.2 ± 0.4
formyl,82.1 ± 0.4,54.9 ± 0.4
silyl,82.7 ± 0.6,61.8 ± 0.6
methoxymethyl,82.8 ± 0.4,53.7 ± 0.4
vinyl,84.0 ± 0.4,58.4 ± 0.4
trimethylsilyl,84.4 ± 0.8,61.8 ± 0.8